Lowest calculated barriers found (gas phase, no zero-point energy; reactants and products apart; closed-shell steps only)

CC[C@H](OC)[C@](C)(Br)C(=O)S
→ CC[C@H](OC)[C@](C)(Br)C(O)=S: activation energy 36.9 ± 0.8 kcal/mol, ΔE 5.2 ± 0.8 kcal/mol  ([1,3] hydrogen shift)
→ Br.CC/C(OC)=C(\C)C(=O)S: activation energy 63.2 ± 0.8 kcal/mol, ΔE 18.6 ± 0.8 kcal/mol  (loss of hydrogen bromide)
→ CC[C@H](OC)[C@H](C)Br.O=C=S: activation energy 73.3 ± 0.8 kcal/mol, ΔE -9.0 ± 0.8 kcal/mol
→ CC[C@@H]1OC[C@@](O)(S)[C@@]1(C)Br: activation energy 85.4 ± 0.8 kcal/mol, ΔE -2.0 ± 0.8 kcal/mol
→ C.CCC(=O)C(C)(Br)C(=O)S: activation energy 95.5 ± 2.1 kcal/mol, ΔE -2.5 ± 0.8 kcal/mol  (loss of methane)


NC[C@]12N[C@@H](F)O[C@H]1P2
→ N=C(C=P)CN.O=CF: activation energy 32.6 ± 0.6 kcal/mol, ΔE 7.3 ± 0.7 kcal/mol
→ N/C=C1\N[C@@H](F)O[C@H]1P: activation energy 44.0 ± 0.6 kcal/mol, ΔE -5.0 ± 0.6 kcal/mol
→ NC[C@]1(N[C@H](O)F)C=P1: activation energy 58.9 ± 0.6 kcal/mol, ΔE 15.1 ± 0.6 kcal/mol


CCNC(=O)CON
→ C=C(O)NCC.N=O: activation energy 60.6 ± 0.6 kcal/mol, ΔE 48.3 ± 0.6 kcal/mol
→ C=C.N=C(O)CON: activation energy 64.1 ± 0.6 kcal/mol, ΔE 34.1 ± 0.6 kcal/mol  (loss of ethylene)
→ C=C.NOCC(N)=O: activation energy 88.9 ± 0.6 kcal/mol, ΔE 22.3 ± 0.6 kcal/mol  (loss of ethylene)


N=C(F)CCCN
→ F.N=C1CCCN1: activation energy 31.9 ± 0.5 kcal/mol, ΔE -2.8 ± 0.5 kcal/mol  (loss of hydrogen fluoride)
→ F.N#CCCCN: activation energy 49.9 ± 0.5 kcal/mol, ΔE 2.5 ± 0.5 kcal/mol  (loss of hydrogen fluoride)
→ F.N=C=CCCN: activation energy 61.8 ± 0.5 kcal/mol, ΔE 30.3 ± 0.5 kcal/mol  (loss of hydrogen fluoride)
→ C=C(N)F.C=CN: activation energy 63.3 ± 0.5 kcal/mol, ΔE 29.4 ± 0.5 kcal/mol
→ C=CCC(=N)F.N: activation energy 70.3 ± 0.5 kcal/mol, ΔE 15.8 ± 0.5 kcal/mol  (loss of ammonia)
→ NCC/C=C(/N)F: activation energy 73.8 ± 0.5 kcal/mol, ΔE 10.8 ± 0.5 kcal/mol  ([1,3] hydrogen shift)


CCO/C(C)=C(/C)C(=O)F
→ C=C.CC(=O)C(C)C(=O)F: activation energy 44.1 ± 0.7 kcal/mol, ΔE 6.8 ± 0.7 kcal/mol  (loss of ethylene)
→ CCO/C(F)=C(/C)C(C)=O: activation energy 53.8 ± 0.7 kcal/mol, ΔE 6.9 ± 0.7 kcal/mol  ([1,5] shift of a group)
→ CC1=C(F)O[C@H](C)O[C@@H]1C: activation energy 71.4 ± 0.7 kcal/mol, ΔE 2.1 ± 0.7 kcal/mol
→ C/C=C(\C)C(=O)F.CC=O: activation energy 74.4 ± 2.1 kcal/mol, ΔE 3.2 ± 0.7 kcal/mol  (loss of acetaldehyde)


C[C@H]1OC[C@@H](CS)O1
→ CC(O)OC/C=C/S: activation energy 67.8 ± 0.6 kcal/mol, ΔE 10.9 ± 0.6 kcal/mol
→ C=COCC(O)CS: activation energy 68.7 ± 0.6 kcal/mol, ΔE 16.1 ± 0.6 kcal/mol
→ C=COC(CO)CS: activation energy 69.2 ± 0.6 kcal/mol, ΔE 17.1 ± 0.6 kcal/mol
→ C[C@@H]1OC[C@H](S)CO1: activation energy 70.1 ± 0.6 kcal/mol, ΔE 1.1 ± 0.6 kcal/mol
→ CC(O)O/C=C/CS: activation energy 83.0 ± 0.6 kcal/mol, ΔE 8.6 ± 0.6 kcal/mol
→ C=C(CS)OC(C)O: activation energy 85.2 ± 0.6 kcal/mol, ΔE 7.3 ± 0.6 kcal/mol
→ CCOC(C=O)CS: activation energy 87.2 ± 2.1 kcal/mol, ΔE 9.3 ± 0.6 kcal/mol


N/C=N/C1(N)CNCOC1
→ C=NCC(N)(CO)/N=C/N: activation energy 62.1 ± 0.7 kcal/mol, ΔE 8.2 ± 0.7 kcal/mol
→ N=C1CNCOC1.N=CN: activation energy 67.0 ± 0.7 kcal/mol, ΔE 18.4 ± 0.7 kcal/mol
→ N.[C-]#[N+]C1(N)CNCOC1: activation energy 94.8 ± 0.7 kcal/mol, ΔE 25.0 ± 0.7 kcal/mol  (loss of ammonia)
→ CNCOCC(=N)/N=C/N: activation energy 101.7 ± 0.7 kcal/mol, ΔE 10.2 ± 0.7 kcal/mol


CS/N=C\CF.ClC1=C(Cl)B1
→ CS/N=C\C(F)B/C(Cl)=C/Cl: activation energy 45.2 ± 0.8 kcal/mol, ΔE -30.7 ± 0.8 kcal/mol


C[C@H]1N(O)[C@H]2NN[C@@]12F
→ C[C@@H]([N-]O)[C@@]1(F)C=[NH+]N1: activation energy 42.7 ± 2.1 kcal/mol, ΔE 41.5 ± 2.1 kcal/mol  (ring opening)
→ C/C=C(/F)NN/C=N/O: activation energy 44.5 ± 2.1 kcal/mol, ΔE -22.0 ± 0.7 kcal/mol
→ C[C@@H]1[C@H](F)[N-][NH+]=CN1O: activation energy 57.4 ± 0.6 kcal/mol, ΔE -16.2 ± 0.6 kcal/mol
→ CC1=N[C@H]2NN[C@@]12F.O: activation energy 67.6 ± 0.6 kcal/mol, ΔE -22.3 ± 0.6 kcal/mol  (loss of water)
→ C[C@H]1N=C2NN[C@]21F.O: activation energy 78.3 ± 0.6 kcal/mol, ΔE 10.2 ± 0.7 kcal/mol  (loss of water)


C=C(NNC)C(C)N
→ C[N-]/[NH+]=C(\C)C(C)N: activation energy 39.9 ± 0.6 kcal/mol, ΔE 7.5 ± 0.6 kcal/mol  ([1,4] hydrogen shift)
→ C=N.CC(=N)C(C)N: activation energy 41.3 ± 0.6 kcal/mol, ΔE -9.9 ± 0.6 kcal/mol


CS/C=C/F
→ CC(F)C=S: activation energy 66.2 ± 2.0 kcal/mol, ΔE -4.9 ± 0.3 kcal/mol  ([1,3] shift of a group)
→ C#CSC.F: activation energy 74.3 ± 0.4 kcal/mol, ΔE 24.3 ± 0.4 kcal/mol  (loss of hydrogen fluoride)
→ C=[S+][CH-]CF: activation energy 79.9 ± 0.3 kcal/mol, ΔE 30.8 ± 0.4 kcal/mol  ([1,4] hydrogen shift)


N/C(Br)=C\C1=C=NCC=C1
→ N=C(Br)/C=C1/C=CCN=C1: activation energy 2.8 ± 2.1 kcal/mol, ΔE -46.6 ± 2.1 kcal/mol  ([1,5] hydrogen shift)
→ C=C/C=C(C#N)/C=C(\N)Br: activation energy 8.3 ± 2.1 kcal/mol, ΔE -45.7 ± 2.1 kcal/mol  (ring opening)
→ N/C(Br)=C\c1cccnc1: activation energy 53.6 ± 2.1 kcal/mol, ΔE -68.5 ± 2.1 kcal/mol  ([1,3] hydrogen shift)